Calculated reactions, lowest barriers found (gas phase, no zero-point energy; products apart; closed-shell steps only; machine-learned potential, ±0.03 eV)

CC(=C=N)C1CO1
→ C/C(C#N)=C/CO: reaction energy -1.69 eV   activation energy 1.68 eV
→ CC1=CCOC1=N: reaction energy -2.10 eV   activation energy 1.72 eV  ([1,3] shift of a group)
→ C/C(C=N)=C/C=O: reaction energy -1.43 eV   activation energy 1.77 eV
→ C/C(C#N)=C\CO: reaction energy -1.61 eV   activation energy 2.20 eV
→ CC1=COCC1=N: reaction energy -1.68 eV   activation energy 2.30 eV  ([1,3] shift of a group)
→ C[C@]1([C@H]2CO2)C=N1: reaction energy 0.66 eV   activation energy 2.82 eV
→ CC#CNCC=O: reaction energy -0.18 eV   activation energy 2.83 eV
→ CO/C=C(\C)C#N: reaction energy -1.44 eV   activation energy 2.84 eV
C=NN(C)/C(CC)=N\CC
→ C.C=N/N=C(CC)/N=C/C: reaction energy 0.19 eV   activation energy 3.05 eV  (loss of methane)
C=C(CC(O)(S)CN)SC
→ C=C(C)SC.NCC(=O)S: reaction energy 0.22 eV   activation energy 1.61 eV
→ C=C(CC(=S)CN)SC.O: reaction energy 0.61 eV   activation energy 1.65 eV  (loss of water)
→ C=C(/C=C(\O)CN)SC.S: reaction energy 0.60 eV   activation energy 2.09 eV  (loss of hydrogen sulfide)
→ C=C(CC(=O)CN)SC.S: reaction energy 0.42 eV   activation energy 2.22 eV  (loss of hydrogen sulfide)
→ C=C(/C=C(\S)CN)SC.O: reaction energy 0.62 eV   activation energy 3.10 eV  (loss of water)
→ C=C(C)SC.NCC(O)=S: reaction energy 0.31 eV   activation energy 3.17 eV
C=C(C)[C@@H]1C[C@@H]1C(=C)F
→ CC1=CCC=C(F)CC1: reaction energy -1.02 eV   activation energy 0.94 eV  ([3,3] sigmatropic shift)